Loss of hydrogen bromide, calculated reaction energy and barrier (electronic energies, gas phase; products apart; closed-shell steps only; ±2 kJ/mol)

(reaction energy, barrier; kJ/mol)
C=C[C@@]1(O)N[C@@H]1Br>>Br.C=CC(=O)C=N  -28  95
CCOCC(=O)C(C)(O)Br>>Br.CCOCC(=O)C(C)=O  64  139
C=C(Br)OC(C)C>>Br.C#COC(C)C  169  216
F[C@@H]1CO[C@H]1Br>>Br.FC1=COC1  135  220
N[C@@H]1CC[C@@H](Br)C1=O>>Br.NC1CC=CC1=O  59  236
O=C1CCCC1Br>>Br.O=C1C=CCC1  59  237
C=C(C)[C@@H]1CC[C@@H](Br)C1=O>>Br.C=C(C)C1CC=CC1=O  59  238
BrCC#CCBr>>Br.C=C=C=CBr  112  240
O=C1[C@@H](CF)CC[C@H]1Br>>Br.O=C1C=CCC1CF  58  255
CC[C@@H]1OC[C@]1(F)Br>>Br.CCC1OC=C1F  126  268